Calculated start, saddle point and product (electronic energies, gas phase; machine-learned potential, ±0.3 kcal/mol)

C=CCC(O)CC=O → C=CCC=O.C=CO

18
reactant, positions in Å
C -0.3 -0.2 0.7
O 0.8 -0.6 1.6
C -1.0 1.0 1.2
C -0.2 2.2 1.4
O 1.0 2.3 1.3
C 0.2 -0.1 -0.7
C 0.8 -1.3 -1.3
C 0.4 -1.9 -2.4
H -0.9 -1.1 0.8
H 1.4 0.2 1.6
H -1.5 0.7 2.2
H -1.9 1.2 0.6
H -0.8 3.1 1.6
H -0.6 0.2 -1.4
H 0.9 0.8 -0.7
H 1.6 -1.7 -0.7
H -0.4 -1.5 -2.9
H 0.8 -2.8 -2.7

18
transition state, 38.4 kcal/mol above the reactant
C -0.0 -0.3 0.6
O 1.0 -0.4 1.4
C -1.2 1.2 1.4
C -0.1 2.1 1.4
O 0.9 1.8 2.1
C 0.2 -0.0 -0.8
C 0.8 -1.2 -1.5
C 0.2 -2.0 -2.3
H -0.9 -1.0 0.8
H 1.1 0.8 2.0
H -1.4 0.6 2.3
H -2.0 1.4 0.7
H -0.1 2.9 0.7
H -0.7 0.2 -1.3
H 0.9 0.8 -0.9
H 1.8 -1.5 -1.2
H -0.9 -1.8 -2.6
H 0.6 -2.9 -2.7

18
product, 16.6 kcal/mol relative to the reactant
C 0.1 -1.2 0.9
O 0.4 -0.7 1.9
C -1.3 2.2 1.3
C -0.1 2.7 1.1
O 1.0 2.1 1.4
C 0.1 -0.7 -0.5
C 0.9 -1.5 -1.5
C 0.3 -2.3 -2.4
H -0.3 -2.3 0.9
H 0.9 1.2 1.7
H -1.5 1.3 1.7
H -2.2 2.9 1.1
H 0.1 3.7 0.7
H -0.9 -0.6 -0.9
H 0.5 0.4 -0.5
H 2.0 -1.6 -1.3
H -0.7 -2.3 -2.5
H 0.9 -3.0 -3.0

Changing bonds at start, saddle and product (Å; atoms numbered as listed): C1–C3 1.52, 2.03, 3.81; O2–H10 0.96, 1.30, 1.89; O5–H10 2.12, 1.12, 0.97


NC(O)CBr → N.O=CCBr (loss of ammonia)

11
reactant, positions in Å
C 0.4 0.2 0.3
C -1.0 0.0 0.5
O 0.7 1.6 -0.0
N 0.8 -0.6 -0.9
Br -1.4 -1.8 1.2
H 1.0 0.0 1.2
H -1.6 0.2 -0.4
H -1.4 0.7 1.3
H 0.5 1.7 -1.0
H 0.5 -1.5 -0.8
H 1.8 -0.6 -1.0

11
transition state, 40.1 kcal/mol above the reactant
C 0.4 0.4 0.4
C -1.0 0.1 0.7
O 0.5 1.7 -0.2
N 0.9 -0.3 -0.9
Br -1.2 -1.8 1.2
H 1.1 0.2 1.2
H -1.7 0.2 -0.1
H -1.3 0.7 1.6
H 0.8 0.8 -1.2
H 0.2 -1.0 -1.3
H 1.8 -0.7 -0.8

11
product, 9.8 kcal/mol relative to the reactant
C 0.3 1.0 1.2
C -1.0 0.4 1.0
O 0.5 2.2 1.5
N 0.7 -0.7 -1.7
Br -1.1 -1.3 1.9
H 1.2 0.3 1.1
H -1.1 0.1 -0.1
H -1.8 1.0 1.3
H 0.8 -0.3 -2.6
H 0.3 -1.6 -1.9
H 1.7 -1.0 -1.4

Bond lengths, start to saddle to product (Å; atoms in order): C1–N4 1.44, 1.54, 3.42; O3–H9 0.96, 1.40, 4.74; N4–H9 2.29, 1.19, 1.01


CS(=O)(=O)CC(O)c1ccc(F)cc1 → C=S(C)(=O)O.O=Cc1ccc(F)cc1

25
reactant, positions in Å
C 0.1 0.3 0.9
C -0.2 -1.1 0.4
O 1.3 0.3 1.6
C 0.2 1.3 -0.3
C -1.0 1.8 -0.8
C -0.9 2.6 -1.9
C 0.4 2.9 -2.5
F 0.4 3.7 -3.6
C 1.5 2.4 -1.9
C 1.4 1.5 -0.8
S -0.7 -2.2 1.7
C -0.7 -3.8 1.0
O 0.4 -2.1 2.7
O -2.0 -1.8 2.1
H -0.7 0.6 1.6
H 0.7 -1.5 -0.1
H -1.1 -1.1 -0.3
H 1.3 -0.4 2.3
H -1.9 1.6 -0.3
H -1.8 3.1 -2.3
H 2.5 2.6 -2.4
H 2.3 1.1 -0.4
H 0.3 -4.0 0.7
H -1.0 -4.4 1.8
H -1.4 -3.8 0.2

25
transition state, 51.3 kcal/mol above the reactant
C 0.2 0.6 1.0
C -0.5 -1.4 -0.1
O 1.2 0.2 1.7
C 0.3 1.5 -0.1
C -0.8 2.1 -0.7
C -0.8 2.9 -1.8
C 0.5 3.2 -2.3
F 0.6 4.0 -3.3
C 1.7 2.6 -1.8
C 1.5 1.7 -0.7
S -0.8 -2.3 1.3
C -0.7 -4.0 1.1
O 0.4 -2.1 2.2
O -2.0 -2.0 1.9
H -0.8 0.6 1.5
H 0.5 -1.6 -0.5
H -1.3 -1.3 -0.7
H 0.8 -1.1 2.1
H -1.8 1.8 -0.2
H -1.6 3.4 -2.2
H 2.6 2.8 -2.2
H 2.4 1.3 -0.2
H 0.3 -4.3 0.7
H -0.8 -4.5 2.1
H -1.5 -4.3 0.5

25
product, 46.6 kcal/mol relative to the reactant
C 0.4 0.5 0.3
C -0.7 -2.7 -0.6
O 1.3 -0.1 0.7
C 0.4 1.8 -0.4
C -0.7 2.4 -0.9
C -0.7 3.6 -1.5
C 0.6 4.2 -1.7
F 0.7 5.3 -2.3
C 1.8 3.6 -1.2
C 1.7 2.4 -0.6
S -0.8 -2.8 1.0
C -1.0 -4.4 1.8
O 0.6 -2.5 1.7
O -1.9 -2.0 1.6
H -0.7 0.0 0.4
H 0.2 -3.2 -1.0
H -1.6 -2.6 -1.1
H 0.9 -1.6 1.3
H -1.7 1.9 -0.7
H -1.5 4.1 -1.9
H 2.7 4.1 -1.4
H 2.6 1.9 -0.2
H -0.2 -5.0 1.5
H -1.0 -4.2 2.9
H -2.0 -4.8 1.5

Changing bonds at start, saddle and product (Å; atoms numbered as listed): C1–C2 1.54, 2.34, 3.47; O3–H18 0.97, 1.42, 1.65; O13–H18 2.01, 1.06, 1.00